Loss of carbon dioxide, calculated reaction energy and barrier (electronic energies, gas phase; products apart; closed-shell steps only; machine-learned potential)

(reaction energy, barrier; kcal/mol)
N#CC(=O)OC(=O)CF>>N#CC(=O)CF.O=C=O  -14.2 ± 0.6  49.1 ± 0.7
CC(=O)O/N=C/CC(=O)O>>C/C=N/OC(C)=O.O=C=O  -7.2 ± 0.7  76.2 ± 0.7
O=C(O)CC(=O)O/N=C\Cc1ccccc1>>C=C(O)O/N=C\Cc1ccccc1.O=C=O  +13.6 ± 1.1  33.3 ± 1.1
CO/C=N/OC(=O)CCC(=O)O>>CCC(=O)O/N=C/OC.O=C=O  -4.2 ± 0.8  77.5 ± 0.8
O=C(O)/C=N/OC(=O)CB(O)O>>C=NOC(=O)CB(O)O.O=C=O  -11.2 ± 0.8  73.5 ± 0.8
CC(=O)O/N=C/C(=O)O>>C=NOC(C)=O.O=C=O  -6.0 ± 0.6  75.0 ± 0.6
CC(F)CC(=O)O>>CC(C)F.O=C=O  -6.0 ± 0.5  76.5 ± 0.5
O=C(O)C/C=N/OC(=O)CC(F)F>>C=CNOC(=O)CC(F)F.O=C=O  +4.2 ± 0.9  35.0 ± 0.9
C=CCCC(=O)O/N=C\C(=O)O>>C=CCCC(=O)ON=C.O=C=O  -10.7 ± 0.8  70.8 ± 0.8
O=C(O)CC(=O)O/N=C\Cl>>CC(=O)O/N=C\Cl.O=C=O  -9.2 ± 0.7  73.5 ± 0.7
CC(=O)O/N=C/CC(=O)O>>C=CNOC(C)=O.O=C=O  +2.8 ± 0.7  31.4 ± 0.7
NC(F)CCC(=O)O>>CCC(N)F.O=C=O  -4.3 ± 0.6  81.1 ± 0.6